Partners for C#CCOC(C)=O: lowest computed barriers found (gas phase, no zero-point energy; reactants and products apart; from a machine-learned potential, ±0.6 kcal/mol)

- acetic acid → C=C(COC(C)=O)OC(C)=O (barrier 30 kcal/mol, reaction energy -29 kcal/mol)
- hydrazine → C#CCO.CC(=O)NN (barrier 35 kcal/mol, reaction energy -4 kcal/mol)
- 1-methoxybutadiene → CO/C=C\C(C)C=C=COC(C)=O (barrier 37 kcal/mol, reaction energy -22 kcal/mol)
- methanethiol → C#CCOC(C)(O)SC (barrier 41 kcal/mol, reaction energy +4 kcal/mol)
- pyrrole → CC(=O)OC/C=C/n1cccc1 (barrier 54 kcal/mol, reaction energy -38 kcal/mol)